Calculated relative energies of isomers, kcal/mol (gas phase, electronic energies; best shapes found; machine-learned potential)

isomer,energy
C=C=C1CCCC1O,0.0
C=CC/C(C=C)=C\O,0.8 ± 0.3
C=C=C(C=O)CCC,2.2 ± 0.3
CC#CCCCC=O,3.9 ± 0.3
C=C=CCCCC=O,8.4 ± 0.3

isomer,energy
CC/C(C)=N\CCNPS,0.0
CCC1(C)PNCCN1S,18.3 ± 0.7
CCNPC(C)(CC)N=S,36.5 ± 2.1
C=NPC(C)(CC)N(C)S,41.3 ± 0.7
CCC(C)(P)N(S)CC=N,42.5 ± 0.7

isomer,energy
CNC1CN=C(C)S1,0.0
C=C1NCC(NC)S1,12.1 ± 0.6
CNC/C=N\C(C)=S,21.4 ± 0.6
C/[NH+]=C/C/N=C(/C)[S-],25.2 ± 0.6
CC1=NCC([S-])[NH+]1C,27.6 ± 0.6

isomer,energy
CCOC(S)C(C)=C=N,0.0
CCO[C@H](S)[C@@]1(C)C=N1,12.9 ± 0.6
CCO[C@H]1S[C@@]1(C)[C]N,16.1 ± 0.6